Computed reactions, easiest found (electronic energies, gas phase; reactants and products apart; closed-shell steps only; machine-learned potential)

product, reaction energy, barrier (kJ/mol)

Start: CCNC(=O)F.CN1C(=N)C1=O
CCN(C(=O)F)C1(N)C(=O)N1C	-78 ± 4	147 ± 4
Start: CC#C/C=C\CCO
CC=C=C/C=C/CO	+9 ± 1	220 ± 1
CC=C=C/C=C\CO	+20 ± 1	222 ± 2
CC1=C=CCCCO1	+22 ± 1	281 ± 1
C=C/C=C\C#CC.O	+35 ± 1	282 ± 1
CC#CCC1CCO1	+47 ± 1	301 ± 1
C=C=C=CCCCO	+62 ± 1	323 ± 1
Start: CSN(C)C(C)S
CS[NH+](C)C(C)[S-]	+97 ± 2	129 ± 2
C=CN(C)SC.S	+78 ± 2	180 ± 2
C=S.CNC(C)S	+79 ± 2	238 ± 2
Start: CC[C@]1(OC)OCC[C@@H]1CS
CCC1=C(CS)CCO1.CO	+80 ± 3	265 ± 3
C/C=C(/OC)OCCCCS	+85 ± 3	431 ± 3
CCOC(/C=C/S)(CC)OC	+76 ± 3	467 ± 3
Start: C#[N+][O-].C=CBr
BrC1C=NOC1	-191 ± 2	58 ± 2
C=CO/N=C\Br	-110 ± 2	203 ± 2
C=CBr.[C-]#[N+]O	+61 ± 2	297 ± 2
Start: NC(=O)N[C]F
N=C=O.N=CF	-39 ± 2	99 ± 2
N/C(O)=N\[C]F	+75 ± 2	183 ± 2
F.[C-]#[N+]C(N)=O	-6 ± 2	215 ± 2